Loss of propene, calculated reaction energy (gas phase, no zero-point energy; products apart; closed-shell steps only; machine-learned potential, ±0.03 eV)

(reaction energy; eV)
C/C=N/N(CC)C(C)C | C=CC.CC/N=N/CC | 0.89
CC(C)N(C#CCl)C=S | C=CC.S=CN=C=CCl | 0.87
CC(C)N(C#CCl)C=S | C=CC.S/C=N\C#CCl | 1.21
CC#CC(O)(F)C(C)C | C=CC.CC=C=C(O)F | 1.60
C/C=N/N(CC)C(C)C | C/C=N/NCC.C=CC | 0.89